Easiest reactions found, calculated (electronic energies, gas phase; ±0.7 kcal/mol)

Reactant: C=C1CC/C1=C(\Br)N=C=O
Product: O=C1CC2=C(CC2)C(Br)=N1
Reaction energy: -2.4 kcal/mol
Barrier: 27.4 kcal/mol

Reactant: C=C1CC/C1=C(\Br)N=C=O
Product: O=C1N2CC3=C(CC3)C12Br
Reaction energy: 38.5 kcal/mol
Barrier: 87.7 kcal/mol